Computed reactions, easiest found (gas phase, no zero-point energy; products apart; closed-shell steps only)

{
  "reactant": "C/C=C(\\CCC)OCCl",
  "reactions_kcal_mol": [
    {
      "product": "C=C.C=C(CC)OCCl",
      "reaction_energy": 25.4,
      "barrier": 57.9,
      "error": 0.6,
      "type": "loss of ethylene"
    },
    {
      "product": "C/C=C1\\CC(C)CO1.Cl",
      "reaction_energy": -3.4,
      "barrier": 61.7,
      "error": 0.7,
      "type": "loss of hydrogen chloride"
    },
    {
      "product": "C=CC(=C)OCCl.CC",
      "reaction_energy": 21.2,
      "barrier": 77.5,
      "error": 2.1,
      "type": "loss of ethane"
    },
    {
      "product": "CC#CCCC.OCCl",
      "reaction_energy": 25.2,
      "barrier": 78.0,
      "error": 0.6
    }
  ]
}

{
  "reactant": "CC[C@@H]1BNOC[C@@H]1C",
  "reactions_kcal_mol": [
    {
      "product": "CCC1[BH-]2N[O+]2CC1C",
      "reaction_energy": 20.2,
      "barrier": 24.4,
      "error": 0.6,
      "type": "ring closure (ring of 3)"
    },
    {
      "product": "C=C(C)C(BNO)CC",
      "reaction_energy": 10.5,
      "barrier": 74.6,
      "error": 0.7
    },
    {
      "product": "B=NOCC(C)CCC",
      "reaction_energy": 34.9,
      "barrier": 74.6,
      "error": 0.6
    },
    {
      "product": "CC[C@@H]1B(N)OC[C@@H]1C",
      "reaction_energy": -78.7,
      "barrier": 82.0,
      "error": 0.6
    }
  ]
}

{
  "reactant": "CNC(=C=S)OCO",
  "reactions_kcal_mol": [
    {
      "product": "C=O.CNC(=O)C=S",
      "reaction_energy": -21.8,
      "barrier": 14.8,
      "error": 2.1,
      "type": "loss of formaldehyde"
    },
    {
      "product": "CNC1=C(S)OCO1",
      "reaction_energy": -17.6,
      "barrier": 36.3,
      "error": 0.6
    },
    {
      "product": "C/N=C(/C=S)OCO",
      "reaction_energy": -17.7,
      "barrier": 39.6,
      "error": 2.1,
      "type": "[1,3] hydrogen shift"
    }
  ]
}